Computed reactions, easiest found (gas phase, no zero-point energy; products apart; closed-shell steps only; machine-learned potential)

CC(=O)/C=C(\C)C(C)(N)N

| product | barrier (kJ/mol) | reaction energy (kJ/mol) |
|---|---|---|
| CC(=N)/C(C)=C/C(C)=O.N | 239 ± 3 | 45 ± 3 |
| C/C=C\C(C)=O.CC(=N)N | 323 ± 3 | 40 ± 3 |

* * *

C=[NH+][BH-](C)C

| product | barrier (kJ/mol) | reaction energy (kJ/mol) |
|---|---|---|
| CNB(C)C | 106 ± 1 | -164 ± 2 |
| CBNCC | 160 ± 1 | -134 ± 2 |
| C.C=NBC | 207 ± 2 | -13 ± 2 |
| C[BH-]1C[NH+]1C | 288 ± 2 | 7 ± 1 |
| C=[NH+][B-](=C)C.[H][H] | 345 ± 2 | 139 ± 2 |

* * *

CNNP(C)N

| product | barrier (kJ/mol) | reaction energy (kJ/mol) |
|---|---|---|
| CNN.CP=N | 193 ± 2 | 163 ± 2 |
| C=PNNC.N | 260 ± 2 | 133 ± 2 |
| C.C[N-]NP=[NH2+] | 280 ± 2 | 123 ± 2 |
| C=N.CP(N)N | 321 ± 2 | -29 ± 2 |

* * *

C=NC(=C)OO

| product | barrier (kJ/mol) | reaction energy (kJ/mol) |
|---|---|---|
| OOC1=NCC1 | 149 ± 2 | -19 ± 2 |
| C=NC1(C)OO1 | 232 ± 2 | -29 ± 2 |

* * *

Cc1[nH]cnc1Br

| product | barrier (kJ/mol) | reaction energy (kJ/mol) |
|---|---|---|
| CC1=NCN=C1Br | 207 ± 2 | 45 ± 2 |
| CC1N=CN=C1Br | 213 ± 2 | 61 ± 2 |
| Cc1[nH][c-][nH+]c1Br | 299 ± 2 | 112 ± 2 |
| [C-]#[N+]/C(Br)=C(/C)N | 353 ± 2 | 153 ± 2 |
| C=C1NCN=C1Br | 394 ± 2 | 91 ± 2 |

* * *

CN1OC(F)(F)C2=C1C2Cl

| product | barrier (kJ/mol) | reaction energy (kJ/mol) |
|---|---|---|
| C[N+]#C/C(=C\Cl)C([O-])(F)F | 42 ± 3 | -240 ± 3 |

* * *

C=CCC(O)/C(C)=N\CC

| product | barrier (kJ/mol) | reaction energy (kJ/mol) |
|---|---|---|
| C=CC.CC/N=C(/C)C=O | 180 ± 3 | 65 ± 3 |
| C=CC[C@@H]1O[C@@]1(C)NCC | 288 ± 3 | 45 ± 3 |
| CC/N=C(/C)C1CCCO1 | 316 ± 3 | -38 ± 3 |
| C/C=N/CC.C=CCC=O | 397 ± 3 | 60 ± 3 |

* * *

C=C(B(N)S)C(F)N(C)CC

| product | barrier (kJ/mol) | reaction energy (kJ/mol) |
|---|---|---|
| C/C=[N+](\C)C(F)/C(C)=[B-](/N)S | 199 ± 3 | 174 ± 3 |
| CCN(C)[C@@H](F)[C@]1(C)SB1N | 252 ± 9 | 49 ± 3 |
| C=C.C=C(B(N)S)C(F)NC | 319 ± 3 | 89 ± 3 |
| C=CC(F)N(C)CC.N=BS | 355 ± 3 | 191 ± 3 |
| C=C[C@@H](F)N(C)[C@H](C)B(N)S | 361 ± 3 | 31 ± 3 |
| CN1CCC[C@@H](B(N)S)[C@@H]1F | 392 ± 3 | -80 ± 3 |